Computed reactions and barriers (gas phase, no zero-point energy; reactants and products apart; ±4 kJ/mol)

C=C/N=[C:1](\C)[Cl:2].OC1([NH2:3])CNC1 → C=C/N=[C:1](\C)[NH:3]C1(O)CNC1.[ClH:2] (exchange): broken C1–Cl2, N3–H4; formed C1–N3, Cl2–H4; activation energy 107 kJ/mol, energy change -56 kJ/mol

C/[C:2](Cl)=N\C=[CH2:1].NC1(O)C[NH:3]C1 → C[CH:2](Cl)/N=C/[CH2:1][N:3]1CC(N)(O)C1 (addition): broken N3–H4; formed C1–N3, C2–H4; activation energy 241 kJ/mol, energy change -84 kJ/mol

C=C/N=[C:1](/Cl)[CH3:2].NC1(O)C[NH:3]C1 → C=C/N=[CH:1]/Cl.NC1(O)C[N:3]([CH3:2])C1 (exchange): broken C1–C2, N3–H4; formed C1–H4, C2–N3; activation energy 401 kJ/mol, energy change 28 kJ/mol


ClC1=[C:1](Br)O[CH2:2]1.Cl[C:4]#[N:3] → ClC1=[CH:2]O[C:1]1(Br)[C:4](Cl)=[NH:3] (addition): broken C2–H5; formed C1–C4, H5–N3; activation energy 167 kJ/mol, energy change -82 kJ/mol

ClC1=[C:1](Br)O[CH2:2]1.Cl[C:4]#[N:3] → ClC1=[CH:2]O[C:1]1(Br)/[N:3]=[CH:4]/Cl (addition): broken C2–H5; formed C1–N3, H5–C4; activation energy 198 kJ/mol, energy change -65 kJ/mol


FC1([NH:3]F)CS1.S=C(Cl)C[CH:2]=[O:1] → F[C@@]1([N:3](F)[C@H:2](CC(=S)Cl)[OH:1])CS1 (addition): broken N3–H4; formed O1–H4, C2–N3; activation energy 155 kJ/mol, energy change -72 kJ/mol